Isomers, calculated energies in kcal/mol (electronic energies, gas phase; best shapes found; ±0.6 kcal/mol)

| isomer | energy |
|---|---|
| CC(C)(C)OP=O | 0.0 |
| CC1(C)COPO1 | 21.6 |
| CC(C)=COPO | 29.4 |
| C=C(C)COPO | 33.2 |
| CC1(CO)CPO1 | 48.6 |
| CC(C)(C=O)OP | 50.0 |

| isomer | energy |
|---|---|
| FCC1=COCO1 | 0.0 |
| O=C(CF)C1CO1 | 5.5 |
| O/C(=C/F)C1CO1 | 13.5 |
| O/C(CF)=C1\CO1 | 24.4 |

| isomer | energy |
|---|---|
| CC(=O)C(=O)C(F)(F)F | 0.0 |
| O=CCC(=O)C(F)(F)F | 1.6 |
| FC(F)(F)C1=COCO1 | 16.9 |
| O=C(C1CO1)C(F)(F)F | 24.8 |
| O/C(=C1\CO1)C(F)(F)F | 41.1 |

| isomer | energy |
|---|---|
| C=CC(=O)OC(C)C(C)=N | 0.0 |
| C=CC(=O)OC(C)(N)C=C | 4.2 |
| C=C=C1O[C@@H](C)[C@](C)(N)O1 | 31.9 |
| C=C=C(O)OC(C)C(C)=N | 42.9 |
| C=C=C(O)OC(C)C(=C)N | 46.7 |